Calculated barriers (gas phase, electronic energies)

Reactions of CCPC#CC#CO

| product | barrier (kcal/mol) | kind |
|---|---|---|
| CCP1=CC=1C#CO | 51.0 ± 2.1 |  |
| C=C.OC#CC=C=P | 54.6 ± 0.6 | loss of ethylene |
| CC[PH]#CC#CC=O | 58.0 ± 0.6 | [1,2] hydrogen shift |
| CC1PC1=C=C=CO | 72.6 ± 0.6 |  |
| OC#CC1C#[PH]CC1 | 78.3 ± 0.6 |  |
| C.C=PC#CC#CO | 91.3 ± 2.1 | loss of methane |